Calculated start, saddle point and product (gas phase, electronic energies; machine-learned potential, ±0.6 kcal/mol)

BSC[C@@]1(O)C(=S)[C@@H]1C → BSCC(=O)/C(S)=C/C

Reactant (Å):
B -1.069 -3.095 0.015
S -1.805 -1.821 -0.954
C -0.411 -0.696 -1.295
C -0.295 0.344 -0.215
O -1.377 1.219 -0.125
C 0.430 0.031 1.031
S 0.378 -0.629 2.485
C 1.089 0.943 0.082
C 1.262 2.397 0.445
H 0.103 -3.102 0.204
H -1.798 -3.939 0.417
H -0.614 -0.205 -2.246
H 0.499 -1.287 -1.375
H -2.107 0.739 0.280
H 1.882 0.504 -0.514
H 1.438 2.994 -0.448
H 0.370 2.770 0.940
H 2.109 2.516 1.117

Transition state (Å), 6.2 kcal/mol above it:
B -0.811 -3.174 -0.428
S -1.725 -1.974 -1.331
C -0.568 -0.558 -1.402
C -0.656 0.227 -0.133
O -1.845 0.844 -0.001
C 0.174 0.102 1.024
S -0.246 0.206 2.606
C 1.046 0.877 0.206
C 1.572 2.192 0.680
H 0.292 -2.935 -0.057
H -1.355 -4.210 -0.237
H -0.877 0.059 -2.243
H 0.427 -0.951 -1.573
H -1.985 0.988 0.949
H 1.508 0.435 -0.664
H 1.863 2.826 -0.155
H 0.824 2.697 1.291
H 2.446 2.032 1.314

Product (Å), at -30.6 kcal/mol:
B -0.843 -3.552 -1.516
S -1.736 -2.049 -1.626
C -0.569 -0.803 -1.032
C -1.055 -0.122 0.239
O -2.113 -0.426 0.747
C -0.188 0.939 0.829
S -0.757 1.676 2.319
C 0.968 1.318 0.258
C 1.869 2.378 0.795
H 0.266 -3.572 -1.091
H -1.416 -4.522 -1.888
H -0.442 -0.055 -1.813
H 0.396 -1.277 -0.858
H -1.908 0.991 2.311
H 1.282 0.816 -0.648
H 2.369 2.911 -0.011
H 1.320 3.096 1.401
H 2.645 1.937 1.427

Bond lengths, start to saddle to product (Å; atoms in order): C4-C8 1.54, 1.85, 2.48; O5-H14 0.96, 0.97, 2.12; S7-H14 3.59, 2.53, 1.34


C#CCC(N)COC → C=C=C.COCC=N

Reactant (Å):
C -0.362 0.063 -0.624
C -0.287 -1.106 0.339
N -0.157 -0.459 -1.967
C 0.626 1.162 -0.208
C 0.571 2.310 -1.107
C 0.496 3.237 -1.875
O -0.522 -0.646 1.650
C -0.439 -1.696 2.585
H -1.371 0.477 -0.583
H -1.027 -1.859 0.050
H 0.708 -1.571 0.275
H -0.257 0.290 -2.640
H 0.793 -0.801 -2.064
H 1.638 0.746 -0.214
H 0.412 1.476 0.813
H 0.438 4.066 -2.535
H -1.175 -2.476 2.368
H 0.558 -2.146 2.582
H -0.640 -1.276 3.566

Transition state (Å), 52.4 kcal/mol above it:
C -0.735 0.029 -0.668
C -0.181 -1.101 0.152
N -0.535 0.055 -1.984
C 0.326 1.641 0.359
C 0.589 2.321 -0.784
C 0.571 2.399 -2.046
O -0.406 -0.864 1.520
C -0.041 -1.977 2.304
H -1.677 0.441 -0.322
H -0.687 -2.030 -0.145
H 0.890 -1.225 -0.059
H -0.095 1.262 -2.286
H 0.268 -0.525 -2.228
H 1.135 1.121 0.854
H -0.473 1.969 1.010
H 0.895 3.065 -2.822
H -0.620 -2.863 2.027
H 1.024 -2.206 2.193
H -0.246 -1.723 3.339

Product (Å), at 20.3 kcal/mol:
C -1.185 -0.405 -1.081
C -0.628 -1.289 0.000
N -0.864 -0.437 -2.310
C 1.405 1.502 0.598
C 1.150 1.987 -0.588
C 0.880 2.465 -1.775
O -1.076 -0.807 1.243
C -0.519 -1.539 2.310
H -1.933 0.314 -0.755
H -0.965 -2.322 -0.155
H 0.467 -1.277 -0.050
H 0.328 1.869 -2.491
H -0.149 -1.148 -2.476
H 2.322 0.962 0.791
H 0.705 1.628 1.412
H 1.195 3.460 -2.054
H -0.776 -2.599 2.240
H 0.572 -1.443 2.323
H -0.926 -1.131 3.230

Changing bonds at start, saddle and product (Å; atoms numbered as listed): C1-C4 1.54, 2.19, 3.63; N3-H12 1.01, 1.32, 2.60; C6-H12 3.14, 1.34, 1.08


C=CC[C@H](N)C[C@H]1CO1 → C=CC.N=CCC1CO1 (loss of propene)

Reactant (Å):
C -0.004 -0.122 -0.118
C 0.809 0.219 1.124
N -0.410 -1.523 -0.046
C -1.176 0.860 -0.283
C -1.939 0.619 -1.545
C -3.192 0.168 -1.601
C 2.083 -0.569 1.209
C 3.351 0.006 0.766
O 3.045 -0.098 2.159
H 0.645 -0.027 -0.994
H 0.201 0.020 2.012
H 1.054 1.282 1.135
H -1.010 -1.658 0.761
H -0.971 -1.763 -0.855
H -1.839 0.763 0.581
H -0.781 1.879 -0.282
H -1.405 0.804 -2.472
H -3.756 -0.030 -0.699
H -3.688 -0.002 -2.545
H 1.979 -1.646 1.182
H 3.362 1.019 0.380
H 4.148 -0.642 0.425

Transition state (Å), 51.3 kcal/mol above it:
C 0.164 -0.233 -0.364
C 0.732 0.140 0.984
N -0.523 -1.371 -0.511
C -1.188 1.411 -0.549
C -1.980 0.879 -1.544
C -2.758 -0.272 -1.300
C 1.924 -0.716 1.324
C 3.290 -0.220 1.168
O 2.679 -0.297 2.460
H 0.752 0.069 -1.224
H -0.034 -0.007 1.750
H 1.034 1.188 1.016
H -0.842 -1.700 0.400
H -1.688 -1.055 -1.092
H -1.509 1.316 0.480
H -0.528 2.241 -0.761
H -1.748 1.132 -2.573
H -3.239 -0.345 -0.330
H -3.341 -0.682 -2.115
H 1.766 -1.788 1.269
H 3.445 0.787 0.801
H 4.102 -0.917 1.007

Product (Å), at 17.6 kcal/mol:
C 0.521 -1.117 -0.455
C 0.815 -0.564 0.909
N -0.357 -1.986 -0.759
C -1.409 2.066 -0.339
C -1.888 1.328 -1.339
C -2.949 0.288 -1.192
C 2.181 -0.984 1.378
C 3.371 -0.201 1.052
O 2.794 -0.151 2.360
H 1.143 -0.738 -1.265
H 0.057 -0.901 1.618
H 0.786 0.526 0.874
H -0.877 -2.264 0.074
H -2.566 -0.693 -1.477
H -1.781 1.948 0.671
H -0.643 2.810 -0.503
H -1.491 1.478 -2.337
H -3.307 0.238 -0.165
H -3.800 0.504 -1.840
H 2.313 -2.046 1.562
H 3.260 0.707 0.471
H 4.335 -0.688 0.998

Changing bonds at start, saddle and product (Å; atoms numbered as listed): C1-C4 1.54, 2.14, 3.72; N3-H14 1.01, 1.34, 2.66; C6-H14 3.04, 1.34, 1.09